Lowest calculated barriers found (gas phase, electronic energies; products apart; from a machine-learned potential)

COC/C=C/Cl

| product | barrier (kJ/mol) | reaction energy (kJ/mol) | kind |
|---|---|---|---|
| C=CCCl.C=O | 213 ± 2 | 38 ± 2 | loss of formaldehyde |
| CO/C=C/CCl | 293 ± 2 | -24 ± 2 | [1,3] hydrogen shift |
| CO[C@@H]1C[C@H]1Cl | 308 ± 2 | 28 ± 2 |  |
| C#CCOC.Cl | 320 ± 2 | 129 ± 2 | loss of hydrogen chloride |
| C=C=CCl.CO | 320 ± 2 | 123 ± 2 | loss of methanol |
| C.O=C/C=C/Cl | 371 ± 9 | -16 ± 2 | loss of methane |
| ClCC1COC1 | 422 ± 2 | -4 ± 2 |  |
| C/C(Cl)=C\CO | 430 ± 2 | -55 ± 2 |  |

* * *

CN(C)/C=C\Cl

| product | barrier (kJ/mol) | reaction energy (kJ/mol) | kind |
|---|---|---|---|
| [CH2-]/[N+](C)=C\CCl | 204 ± 2 | 87 ± 2 | [1,4] hydrogen shift |
| CN(C)[C]CCl | 243 ± 2 | 118 ± 2 | [1,2] hydrogen shift |
| C=[N+](C)/[C-]=C\Cl.[H][H] | 340 ± 2 | 299 ± 2 | loss of hydrogen |
| CN1C=CC1.Cl | 396 ± 2 | 104 ± 2 | loss of hydrogen chloride |